Loss of hydrogen chloride, calculated barrier and reaction energy (gas phase, no zero-point energy; products apart; closed-shell steps only; machine-learned potential)

(barrier, reaction energy; kcal/mol)
CCC(C=N)CCl | C=C(C=N)CC.Cl | 60 ± 1 | +14 ± 1
CC(Cl)CC1=C(N)CCC1 | C/C=C\C1=C(N)CCC1.Cl | 49 ± 1 | +18 ± 1
CCC(C)(Cl)SSC | C=C(CC)SSC.Cl | 38 ± 1 | +19 ± 1
CCC(C)(Cl)SSC | C/C=C(/C)SSC.Cl | 39 ± 1 | +17 ± 1
CCC(CCl)COC | C=C(CC)COC.Cl | 60 ± 1 | +18 ± 1
CON(CCCl)C1CC1 | C=CN(OC)C1CC1.Cl | 64 ± 1 | +16 ± 1
C=NC(Cl)(CC)/C(C)=C/CF | C=N/C(CC)=C(C)/C=C/F.Cl | 44 ± 1 | +15 ± 1
C/C=C(/C)C(O)C(=O)Cl | C/C=C(/C)C(=O)C=O.Cl | 52 ± 1 | +19 ± 1
O=C1CCCCC1Cl | Cl.OC1=CCCC=C1 | 90 ± 1 | +26 ± 1
[BH3-]/[O+]=C(/Cl)CCC=C | Cl.[BH3-][O+]=C1CC=CC1 | 57 ± 2 | -3 ± 1
O=C(F)/C(Cl)=C\S | Cl.O=C(F)C#CS | 84 ± 1 | +34 ± 1
CS[C@@](C)(Cl)[C@@H]1CO1 | C=C(SC)C1CO1.Cl | 39 ± 1 | +18 ± 1